Partners for Nc1ccc(C2=CC(=O)NC2=O)cc1: lowest calculated barriers found (electronic energies, gas phase; relative to separate molecules; from a machine-learned potential)

barrier and reaction energy in kcal/mol
phosphaethene → NC1=C[C@H]2PC[C@H]3C(=O)NC(=O)C3=C2C=C1   12 ± 1   -21 ± 1
formonitrile oxide → Nc1ccc([C@]23C=NO[C@H]2C(=O)NC3=O)cc1   13 ± 1   -37 ± 1
hydrogen bromide → NC1=CC(Br)/C(=C2\CC(=O)NC2=O)C=C1   18 ± 1   +6 ± 1
vinyl alcohol → Nc1ccc(C2(CC=O)CC(=O)NC2=O)cc1   26 ± 1   -28 ± 1
hydrogen chloride → Nc1ccc(C2(Cl)CC(=O)NC2=O)cc1   30 ± 1   -10 ± 1
hydrogen sulfide → NC1=CC(S)/C(=C2\CC(=O)NC2=O)C=C1   34 ± 2   +8 ± 1